Calculated reaction energies (electronic energies, gas phase; reactants and products apart; from a machine-learned potential)

**CN1CC(=O)S1**
  C=NC.O=C=S   ΔE = -16.9 ± 0.4 kcal/mol
  C=[N+]([S-])CC=O   ΔE = +14.1 ± 0.4 kcal/mol
  C/[N+]([S-])=C/C=O   ΔE = +9.6 ± 0.4 kcal/mol
  C=NSC(=C)O   ΔE = +7.4 ± 0.4 kcal/mol

---

**C=C1C(C)P1C.[O-]/C=C1/[S+]2OC12S**
  C[C@H]1[C@@H](C[C@@]2(C=O)SOC2=S)P1C   ΔE = -39.9 ± 0.9 kcal/mol
  C[C@H]1[C@H](C[C@@]2(C=O)SOC2=S)P1C   ΔE = -43.2 ± 0.9 kcal/mol
  C/C=C1\CC([C-]2[S+]3OC23S)OP1C   ΔE = -49.6 ± 0.9 kcal/mol